Computed reactant, transition state and product (gas phase, electronic energies; machine-learned potential, ±0.6 kcal/mol)

CCC(C)(CC#N)NC → C=C=NC(C)(CC)NC ([1,3] shift of a group)

23
reactant, positions in Å
C -0.986 -0.349 -2.167
C -0.370 -0.988 -0.931
C -0.264 -0.052 0.280
C -1.642 0.392 0.752
C 0.415 -0.868 1.416
C 0.692 -0.032 2.580
N 0.901 0.687 3.460
N 0.477 1.153 -0.073
C 1.866 0.977 -0.466
H -0.445 0.552 -2.445
H -2.027 -0.075 -2.001
H -0.958 -1.045 -3.005
H -0.956 -1.860 -0.628
H 0.626 -1.363 -1.175
H -2.272 -0.469 0.975
H -1.562 0.998 1.655
H -2.123 0.993 -0.016
H 1.354 -1.298 1.069
H -0.231 -1.694 1.717
H 0.424 1.808 0.697
H 1.921 0.430 -1.406
H 2.489 0.457 0.270
H 2.303 1.958 -0.634

23
transition state, 60.1 kcal/mol above the reactant
C -1.224 -0.316 -2.158
C -0.058 -0.262 -1.182
C -0.098 0.811 -0.184
C -1.404 1.195 0.397
C -0.344 -2.188 1.437
C 0.026 -1.069 2.185
N 0.316 -0.041 2.684
N 0.979 1.319 0.326
C 2.343 0.912 0.033
H -1.270 0.571 -2.789
H -2.171 -0.422 -1.637
H -1.109 -1.183 -2.803
H -0.134 -1.138 -0.465
H 0.902 -0.326 -1.686
H -1.881 0.272 0.735
H -1.292 1.866 1.245
H -2.035 1.646 -0.369
H 0.461 -2.891 1.257
H -1.267 -2.660 1.757
H 0.847 1.758 1.230
H 2.489 0.820 -1.037
H 2.546 -0.037 0.526
H 3.012 1.671 0.421

23
product, 27.4 kcal/mol relative to the reactant
C -0.780 0.301 -2.156
C -0.238 -0.445 -0.946
C -0.208 0.385 0.338
C -1.605 0.757 0.811
C 0.196 -2.921 1.752
C 0.282 -1.623 1.556
N 0.409 -0.417 1.445
N 0.545 1.601 0.148
C 1.943 1.414 -0.216
H -0.214 1.212 -2.339
H -1.823 0.582 -2.017
H -0.723 -0.328 -3.043
H -0.839 -1.334 -0.749
H 0.773 -0.803 -1.148
H -2.215 -0.136 0.930
H -1.546 1.264 1.774
H -2.073 1.425 0.093
H 0.939 -3.580 1.332
H -0.617 -3.327 2.332
H 0.493 2.139 1.003
H 2.016 1.076 -1.249
H 2.464 0.695 0.424
H 2.452 2.372 -0.150

Changing bonds at start, saddle and product (Å; atoms numbered as listed): C3-C5 1.55, 3.42, 3.62; C3-N7 3.47, 3.02, 1.50